Computed reactions and barriers (gas phase, no zero-point energy; products apart; closed-shell steps only; from a machine-learned potential)

reactant: COC[C@@H]1CC[C@H:2]([N:3](C)[CH3:4])C1=[O:1]
product: COCC1CC[CH:2]=C1[OH:1].C[N:3]=[CH2:4]
bonds: broken C2-N3, C4-H5; formed O1-H5
barrier: 63.6 ± 0.8 kcal/mol
reaction energy: 24.4 ± 0.8 kcal/mol

reactant: CN(C)[C@H]1CC[C@@H]([CH2:1][O:2][CH3:3])C1=O
product: CN(C)[C@H]1CC[C@@H]([CH:1]=[O:2])C1=O.[CH4:3]
bonds: broken C1-H4, O2-C3; formed C3-H4
barrier: 90.9 ± 2.2 kcal/mol
reaction energy: -1.5 ± 0.8 kcal/mol

reactant: C=CC[C@H]1CC[C@H:2]([CH2:3]C=[CH2:4])C1=[O:1]
product: C=CCC1CC[CH:2]=C1[O:1][CH2:4]C=[CH2:3]
bonds: broken C2-C3; formed O1-C4
barrier: 49.6 ± 0.5 kcal/mol
reaction energy: 20.9 ± 0.5 kcal/mol

reactant: C=CC[C@H]1CC[C@H:2](C[CH:3]=[CH2:4])C1=[O:1]
product: C=CCC1CC[C:2]2=C1[O:1][CH2:4][CH2:3]C2
bonds: broken C2-H5; formed O1-C4, C3-H5
barrier: 65.4 ± 0.5 kcal/mol
reaction energy: -3.2 ± 0.5 kcal/mol